Computed reactions, easiest found (gas phase, electronic energies; products apart; closed-shell steps only; from a machine-learned potential)

Start: CCC(F)(C#CSC)NC

| product | barrier (eV) | reaction energy (eV) |
|---|---|---|
| CC/C(C#CSC)=N/C.F | 1.53 ± 0.03 | 0.35 ± 0.03 |
| C=N.CCC(F)=C=CSC | 2.16 ± 0.03 | 0.97 ± 0.03 |
| C=C.CNC(F)=C=CSC | 2.73 ± 0.03 | 1.25 ± 0.03 |
| C#CSC.CC/C(F)=N/C | 2.93 ± 0.03 | 0.72 ± 0.03 |
| CSC1CCC2(F)[C-]1[NH+]2C | 3.29 ± 0.09 | 1.32 ± 0.03 |
| C/N=C(/F)C#CSC.CC | 4.74 ± 0.03 | 0.74 ± 0.03 |

---

Start: CC(C)C#CC(C)F

| product | barrier (eV) | reaction energy (eV) |
|---|---|---|
| C=CC#CC(C)C.F | 2.61 ± 0.02 | 0.50 ± 0.02 |
| CC=C=C(F)C(C)C | 2.68 ± 0.02 | 0.06 ± 0.02 |
| CC=C=C=C(C)C.F | 2.97 ± 0.03 | 0.75 ± 0.03 |
| C#CC(C)F.C=CC | 4.63 ± 0.03 | 1.26 ± 0.02 |